Computed reactions and their energies (gas phase, no zero-point energy; products apart; ±0.7 kcal/mol)

From CSc1ccc(CCO)[nH]1
- C=C1CC=C(SC)N1.C=O: energy change 40.5 kcal/mol
- CSC1C=CC(CCO)=N1: energy change 12.7 kcal/mol
- C=C1C=CC(SC)N1.C=O: energy change 38.4 kcal/mol
- CSC1=NC(CCO)=CC1: energy change 9.6 kcal/mol
- C=O.CSc1ccc(C)[nH]1: energy change 20.5 kcal/mol
- CS/C(N)=C/C=C=CCO: energy change 43.1 kcal/mol
From FCc1ccc(OC(F)(F)F)[nH]1
- FCC1C=CC(OC(F)(F)F)=N1: energy change 6.0 kcal/mol
- N=C(CC=C=CF)OC(F)(F)F: energy change 39.3 kcal/mol
From CS(=O)c1ccc[nH]1
- C[S+](O)[c-]1cccn1: energy change 22.2 kcal/mol
- [CH2-][S+](O)c1ccc[nH]1: energy change 27.2 kcal/mol
- CS(=O)C1=NCC=C1: energy change 16.0 kcal/mol